Computed barriers for different R in [R]C(C)OS(C)(=O)=O ([1,3] hydrogen shift) (electronic energies, gas phase; closed-shell steps only; lowest routes found; machine-learned potential, ±3 kJ/mol)

R = cyclobutyl: CC(OS(C)(=O)=O)C1CCC1 → C=S(=O)(O)OC(C)C1CCC1

R,barrier / kJ/mol,reaction energy / kJ/mol
trimethylsilyl,284,203
methyl,285,203
ethyl,285,204
cyclobutyl,286,203
methoxy,286,203
hydroxy,288,202
hydroxymethyl,289,201
bromo,290,199
chloro,290,200
trifluoromethoxy,291,205
chloromethyl,291,206
acetyl,292,189
2-furyl,292,201
formyl,293,205
silyl,293,203
2-hydroxyethyl,295,212
aminomethyl,296,183
ethynyl,299,204